Lowest calculated barriers found (electronic energies, gas phase; reactants and products apart; machine-learned potential)

{
 "reactant": "O=C(O)C(=O)COc1ccccc1",
 "reactions_kcal_mol": [
  {
   "product": "O=C1OC1(O)COc1ccccc1",
   "barrier": 37.5,
   "reaction_energy": 26.2,
   "error": 0.5
  },
  {
   "product": "O=C1CO[C@H]2C=CC=C[C@@H]2OC1=O",
   "barrier": 76.7,
   "reaction_energy": 34.7,
   "error": 0.6
  }
 ]
}
{
 "reactant": "NC1(F)CNN1",
 "reactions_kcal_mol": [
  {
   "product": "F.NC1=NNC1",
   "barrier": 35.7,
   "reaction_energy": 9.5,
   "error": 0.4,
   "type": "loss of hydrogen fluoride"
  },
  {
   "product": "F.N=C1CNN1",
   "barrier": 35.8,
   "reaction_energy": 11.2,
   "error": 0.4,
   "type": "loss of hydrogen fluoride"
  },
  {
   "product": "N=C(F)CNN",
   "barrier": 53.9,
   "reaction_energy": -7.2,
   "error": 0.4
  },
  {
   "product": "FC1=NNC1.N",
   "barrier": 64.0,
   "reaction_energy": 19.5,
   "error": 0.4,
   "type": "loss of ammonia"
  },
  {
   "product": "NC1(NF)CN1",
   "barrier": 71.8,
   "reaction_energy": 32.3,
   "error": 2.1
  },
  {
   "product": "C=NN[C-]([NH3+])F",
   "barrier": 83.6,
   "reaction_energy": 50.6,
   "error": 0.4
  }
 ]
}
{
 "reactant": "CC1=NC(S)C=C1",
 "reactions_kcal_mol": [
  {
   "product": "CC1=CC(S)C=N1",
   "barrier": 28.7,
   "reaction_energy": 3.0,
   "error": 0.5,
   "type": "[1,5] shift of a group"
  },
  {
   "product": "CC1=CCC(S)=N1",
   "barrier": 29.8,
   "reaction_energy": -3.4,
   "error": 0.5,
   "type": "[1,5] hydrogen shift"
  },
  {
   "product": "Cc1ccc(S)[nH]1",
   "barrier": 36.1,
   "reaction_energy": -14.7,
   "error": 0.5,
   "type": "[1,5] hydrogen shift"
  }
 ]
}
{
 "reactant": "C/C=C/C=S.N=NC(=O)CO",
 "reactions_kcal_mol": [
  {
   "product": "CC(/C=C/[S-])/[NH+]=N/C(=O)CO",
   "barrier": 13.2,
   "reaction_energy": -1.4,
   "error": 2.2,
   "type": "addition"
  },
  {
   "product": "C/C=C/C([S-])/[NH+]=N/C(=O)CO",
   "barrier": 13.3,
   "reaction_energy": -2.0,
   "error": 0.8,
   "type": "addition"
  },
  {
   "product": "[O-]/C(CO)=N\\[NH2+]C/C=C/C=S",
   "barrier": 25.3,
   "reaction_energy": -14.2,
   "error": 0.8,
   "type": "addition"
  }
 ]
}